Loss of water, calculated (gas phase, electronic energies; closed-shell steps only; from a machine-learned potential)

(barrier; kcal/mol)
CCN/C=C(\C(=O)O)C1CC1 → CC/N=C/C(=C=O)C1CC1.O: 39.4 ± 0.8
ONC[C@H]1CC[C@H](Cl)CS1 → N=C[C@H]1CC[C@H](Cl)CS1.O: 61.5 ± 0.7
COC#C[C@H](C)[C@@](O)(S)SC → COC#CC(C)C(=S)SC.O: 37.5 ± 0.8
C/C=C/N=C(\Cl)[C@H]1N[C@@H]1O → C/C=C/N=C(\Cl)C1C=N1.O: 68.5 ± 0.7
C[C@H]1C[C@@](C)(O)CO1 → CC1=COC(C)C1.O: 76.4 ± 0.3